Computed reactions, easiest found (gas phase, no zero-point energy; from a machine-learned potential, ±2 kJ/mol)

reaction, reaction energy, barrier (kJ/mol)
ClC1=C=C(Cl)CC=C1 -> C=C/C=C(/Cl)C#CCl | -2 | 140
ClC1=C=C(Cl)CC=C1 -> ClC1=CC(Cl)CC#C1 | +71 | 208